Calculated relative energies of isomers, kcal/mol (electronic energies, gas phase; best shapes found; from a machine-learned potential, ±0.6 kcal/mol)

C=C/C=C/COc1ccccc1  0
C=C[C@@H]1C[C@H]1Oc1ccccc1  8
C/C=C\C[C]Oc1ccccc1  45

CCC1N=[NH+][BH-](C)C1C  0
CCC1CB(C)CN1N  5
CCC1=[N+](N)[BH-](C)C1C  7
CC[C@@H]1[C@H](C)BCN1N  19